Loss of hydrogen bromide, calculated barrier and reaction energy (gas phase, electronic energies; products apart; closed-shell steps only; ±3 kJ/mol)

(barrier, reaction energy; kJ/mol)
- C/C=C/C(N)(Br)C#N → Br.C/C=C/C(=N)C#N: 90, +43
- BrCC1C=CN1 → Br.C=C1C=CN1: 261, +84
- B/C=C(/NC)C(O)(F)Br → B/C=C(/NC)C(=O)F.Br: 138, +3
- COC(Br)(CN)C(C)C → Br.CO/C(=C\N)C(C)C: 124, +85
- CCCCNCC(C)Br → Br.C=CCNCCCC: 235, +105
- B/C=C(/NC)C(O)(F)Br → BC/C(=N\C)C(=O)F.Br: 118, +38
- C[C@@H]1/C(=C(\O)Br)N(F)S[C@@H]1O → Br.C[C@@H]1C(=C=O)N(F)S[C@@H]1O: 202, +48
- CCN1[C@@H](F)C[C@@H]1Br → Br.CCN1C=CC1F: 158, +143
- CCCCNCC(C)Br → Br.C/C=C/NCCCC: 224, +77
- N=C=C1[C@@H](F)CC[C@@H]1Br → Br.N#CC1=CCCC1F: 119, -24
- C=C=C(CF)CCBr → Br.C=C=C(C=C)CF: 244, +79
- COC(=C=N)CBr → Br.C=C(C#N)OC: 115, -49